Calculated reactions, lowest barriers found (electronic energies, gas phase; products apart; ±2 kJ/mol)

Start: C/C(OC=O)=C(/N)O
* C/C(OC=O)=C(/[NH3+])[O-], Ea = 157 kJ/mol, energy change 85 kJ/mol  ([1,3] hydrogen shift)
* C=O.CC(=O)C(=N)O, Ea = 252 kJ/mol, energy change 53 kJ/mol  (loss of formaldehyde)
* C=C=C(N)O.O=CO, Ea = 254 kJ/mol, energy change 132 kJ/mol  (loss of formic acid)
* CC(=C=N)OC=O.O, Ea = 280 kJ/mol, energy change 118 kJ/mol  (loss of water)
* C=C([O-])C(=[NH2+])O.C=O, Ea = 304 kJ/mol, energy change 171 kJ/mol  (loss of formaldehyde)